Calculated reaction path (electronic energies, gas phase; machine-learned potential, ±0.6 kcal/mol)

C=C(C#N)/C(C)=C\N → C/C(C#N)=C(/C)C=N ([1,5] hydrogen shift)

16
reactant, positions in Å
C 1.357 1.478 0.453
C 0.408 0.930 -0.328
C 0.163 1.538 -1.614
N -0.056 2.009 -2.649
C -0.432 -0.230 0.009
C -1.866 -0.198 -0.443
C 0.055 -1.299 0.666
N 1.337 -1.479 1.168
H 1.539 1.099 1.448
H 1.928 2.328 0.112
H -2.381 -1.108 -0.141
H -1.939 -0.109 -1.527
H -2.398 0.652 -0.012
H -0.616 -2.120 0.877
H 2.046 -0.896 0.751
H 1.622 -2.443 1.211

16
transition state, 29 kcal/mol above the reactant
C -0.848 -0.059 -1.753
C -0.678 -0.541 -0.422
C -1.083 -1.891 -0.128
N -1.423 -2.975 0.103
C 0.032 0.144 0.566
C 0.093 -0.337 1.987
C 0.943 1.120 0.119
N 0.925 1.621 -1.104
H -1.147 -0.793 -2.489
H -1.373 0.887 -1.849
H 0.928 0.123 2.513
H 0.210 -1.419 2.041
H -0.819 -0.081 2.524
H 1.770 1.356 0.782
H 0.275 0.736 -1.811
H 1.822 2.010 -1.376

16
product, -1 kcal/mol relative to the reactant
C -0.615 -0.279 -1.931
C -0.503 -0.626 -0.473
C -1.191 -1.827 -0.088
N -1.757 -2.801 0.186
C 0.162 0.060 0.484
C 0.241 -0.397 1.912
C 0.897 1.309 0.209
N 0.607 2.106 -0.744
H -0.706 -1.189 -2.520
H -1.500 0.331 -2.108
H 1.283 -0.513 2.210
H -0.269 -1.344 2.067
H -0.203 0.348 2.573
H 1.700 1.520 0.921
H 0.242 0.299 -2.262
H 1.239 2.904 -0.733

Changing bonds at start, saddle and product (Å; atoms numbered as listed): N8–H15 1.01, 1.31, 2.39; C1–H15 2.49, 1.38, 1.08